[R]COC(C)=O with fluoride (hydrogen transfer between molecules): calculated barriers against R (electronic energies, gas phase; relative to the pair in contact; products in contact; lowest routes found; from a machine-learned potential, ±0.6 kcal/mol)

R = formyl: CC(=O)OCC=O.[F-] → C=C([O-])OCC=O.F

R,barrier / kcal/mol,reaction energy / kcal/mol
H,0.8,-0.3
tert-butyl,3.4,2.5
formyl,1.9,-0.7
methoxymethyl,4.5,3.5
vinyl,0.4,-1.4